Easiest reactions found, calculated (gas phase, electronic energies; products apart; closed-shell steps only)

product, reaction energy, barrier (kcal/mol)

**c1ccc(-c2ccco2)cc1**
C1=CC=CCC=1c1ccco1	74.2 ± 0.5	109.3 ± 0.5

* * *

**CSC1(C)CCNC(=O)C1**
CSC1(C)CCN=C(O)C1	9.9 ± 0.7	43.7 ± 0.7
CSC1(C)C=C(O)NCC1	21.3 ± 0.7	67.1 ± 0.7
C=C1CCNC(=O)C1.CS	25.9 ± 0.7	69.6 ± 2.1
CSC1(C)C=C([O-])[NH2+]CC1	39.0 ± 0.7	78.6 ± 0.7
C=CC(C)(CC(=N)O)SC	27.6 ± 0.7	82.4 ± 0.7
C=CC(C)(CC(N)=O)SC	14.2 ± 0.7	87.6 ± 0.7
CSC(C)(C)CCN=C=O	14.4 ± 0.7	103.0 ± 0.7

* * *

**O=C=C1CC=CC1**
O=C=C1C=CC=C1.[H][H]	19.7 ± 0.3	66.3 ± 0.3
O=CC1=CC=CC1	-11.1 ± 0.3	70.3 ± 0.3
OC1=C2CC=CC12	51.5 ± 0.3	101.5 ± 0.3

* * *

**CC1C(=O)N1OC(=O)F**
C/C=N/C(=O)OC(=O)F	-67.7 ± 0.6	11.9 ± 0.6
CC(N=C=O)OC(=O)F	-78.2 ± 0.7	12.1 ± 0.6